[1,4] hydrogen shift: 6 computed examples (gas phase, electronic energies; closed-shell steps only)

(reaction energy; kcal/mol)
C=C([SiH-]C)C(C)=[OH+] | C=C(O)C(=C)[SiH2]C | -40.7 ± 2.1
C/N=C(\C)C/N=C\N=N | C=C(CNC=[N+]=N)[N-]C | 36.7 ± 2.1
C/C=C(\CC=O)N(C)O | CC/C(CC=O)=[N+](\C)[O-] | -5.0 ± 0.6
COCC#CSC | C=[S+]/[C-]=C/COC | 37.0 ± 0.5
C/C(=C1/C=CS1)C(C)Cl | C/C(Cl)=C(/C)[C-]1CC=[S+]1 | 35.1 ± 2.1
C=C=C1NCCC=C1C | C=C[C-]1[NH+]=CCC=C1C | 3.4 ± 0.7